Calculated reactions, lowest barriers found (gas phase, no zero-point energy; reactants and products apart; closed-shell steps only)

Reactant: CCCN(CN)CC#N
Product: C=N.CCCNCC#N
Barrier: 59.4 ± 0.6 kcal/mol
Reaction energy: 19.7 ± 0.6 kcal/mol

Reactant: CCCN(CN)CC#N
Product: CCCN1CNC(=N)C1
Barrier: 66.0 ± 0.6 kcal/mol
Reaction energy: -4.9 ± 0.6 kcal/mol

Reactant: CCCN(CN)CC#N
Product: C=C=N.CCC/N=C/N
Barrier: 67.2 ± 0.6 kcal/mol
Reaction energy: 26.3 ± 0.6 kcal/mol

Reactant: CCCN(CN)CC#N
Product: C=C=N.CC/C=N\CN
Barrier: 69.7 ± 0.7 kcal/mol
Reaction energy: 38.6 ± 0.6 kcal/mol

Reactant: CCCN(CN)CC#N
Product: CCCN1C[C]NC1N
Barrier: 77.1 ± 0.7 kcal/mol
Reaction energy: 31.4 ± 0.6 kcal/mol

Reactant: CCCN(CN)CC#N
Product: CCC1C(=N)CN1CN
Barrier: 103.5 ± 0.7 kcal/mol
Reaction energy: 16.9 ± 0.6 kcal/mol

Reactant: CO[C@H](O)[C@]1(O)[C@@H](C)C[C@H]1C
Product: C/C=C(\O)C(O)OC.C=CC
Barrier: 64.4 ± 2.0 kcal/mol
Reaction energy: 22.5 ± 0.5 kcal/mol

Reactant: CO[C@H](O)[C@]1(O)[C@@H](C)C[C@H]1C
Product: CCC[C@H](C)C(=O)[C@@H](O)OC
Barrier: 75.9 ± 0.5 kcal/mol
Reaction energy: -11.9 ± 0.4 kcal/mol

Reactant: CO[C@H](O)[C@]1(O)[C@@H](C)C[C@H]1C
Product: CCCC(C)/C(O)=C(/O)OC
Barrier: 103.9 ± 0.4 kcal/mol
Reaction energy: 2.2 ± 0.4 kcal/mol

Reactant: CCCN(O)S.C[C@H]1C(=O)[C@H]1F
Product: CCCN(O)SC(=O)C(C)CF
Barrier: 38.2 ± 0.9 kcal/mol
Reaction energy: -61.5 ± 0.8 kcal/mol

Reactant: C#C/C(N)=N\C1CC1
Product: C#CC(=N)NC1CC1
Barrier: 47.6 ± 0.6 kcal/mol
Reaction energy: 1.1 ± 0.6 kcal/mol

Reactant: C/C=C1\CON=C1C
Product: C/C=C(\C=O)C(C)=N
Barrier: 57.3 ± 2.1 kcal/mol
Reaction energy: -21.8 ± 0.6 kcal/mol

Reactant: C/C=C1\CON=C1C
Product: C/C(N=O)=C1/CC1C
Barrier: 75.8 ± 0.6 kcal/mol
Reaction energy: 43.4 ± 0.6 kcal/mol

Reactant: C/C=C1\CON=C1C
Product: C=C1NOC/C1=C\C
Barrier: 78.2 ± 0.6 kcal/mol
Reaction energy: 21.0 ± 0.6 kcal/mol

Reactant: C/C=C1\CON=C1C
Product: C/C=C/C=O.CC#N
Barrier: 79.5 ± 0.6 kcal/mol
Reaction energy: -17.5 ± 0.6 kcal/mol

Reactant: C/C=C1\CON=C1C
Product: C/C=C1/[C]N(C)OC1
Barrier: 88.4 ± 0.6 kcal/mol
Reaction energy: 39.8 ± 0.6 kcal/mol

Reactant: C/C=C1\CON=C1C
Product: C=CC1=C(C)NOC1
Barrier: 100.3 ± 0.6 kcal/mol
Reaction energy: 16.7 ± 0.6 kcal/mol

Reactant: CO[C@]1(F)CO[C@]1(C)O
Product: COC(F)(CO)C(C)=O
Barrier: 40.6 ± 0.7 kcal/mol
Reaction energy: -10.9 ± 0.6 kcal/mol

Reactant: CO[C@]1(F)CO[C@]1(C)O
Product: C=C(O)C(F)(CO)OC
Barrier: 55.9 ± 0.6 kcal/mol
Reaction energy: 0.9 ± 0.6 kcal/mol

Reactant: CO[C@]1(F)CO[C@]1(C)O
Product: C[OH+][C-](F)COC(C)=O
Barrier: 64.3 ± 0.6 kcal/mol
Reaction energy: 49.6 ± 0.6 kcal/mol

Reactant: CO[C@]1(F)CO[C@]1(C)O
Product: C=C(F)OC.CC(=O)O
Barrier: 66.3 ± 0.6 kcal/mol
Reaction energy: -7.5 ± 0.6 kcal/mol

Reactant: O=C=C1C(SC=O)=C1C(=O)F
Product: O=C=C(C=O)C(=C=S)C(=O)F
Barrier: 30.0 ± 0.8 kcal/mol
Reaction energy: -49.9 ± 0.8 kcal/mol

Reactant: C/C=C1\CSS1.C=NC[SiH2]N
Product: CCC1(C/N=C/[SiH2]N)CSS1
Barrier: 32.1 ± 0.8 kcal/mol
Reaction energy: -26.2 ± 0.8 kcal/mol